Calculated reactions, lowest barriers found (gas phase, electronic energies; closed-shell steps only)

reaction, barrier, reaction energy (kJ/mol)
CC(C)c1cc(C2CC2)on1 -> C=C(C)c1cc(C(C)C)no1 | 302 ± 9 | -43 ± 3
CC(C)c1cc(C2CC2)on1 -> CC(C)C1=NO[C@]2(C1)[C@H]1C[C@H]12 | 358 ± 3 | 168 ± 3
CC(C)c1cc(C2CC2)on1 -> C=C/C=C1\CC(C(C)C)=NO1 | 361 ± 9 | 37 ± 3
CC(=O)c1cc(F)no1 -> C=C(O)c1cc(F)no1 | 293 ± 3 | 41 ± 3
CC(=O)c1cc(F)no1 -> C=C([O-])c1cc(F)[nH+]o1 | 417 ± 3 | 258 ± 3
CC(=O)c1cc(F)no1 -> CC(=O)C1=C=C(F)NO1 | 476 ± 3 | 238 ± 3